Calculated relative energies of isomers, kcal/mol (gas phase, electronic energies; best shapes found; from a machine-learned potential, ±0.6 kcal/mol)

isomer,energy
N/N=C\NCC(=S)S,0.0
NN1CNC=C(S)S1,2.7
NN1CNCC(=S)S1,2.9
N=NCNCC(=S)S,7.2
NN1CN2CC2(S)S1,34.0

isomer,energy
CSC(C)NC(C)(C)C(N)=O,0.0
CO[C@H](N)[C@]1(C)CS[C@H](C)N1,18.8
CO/C(N)=C(\C)NC(C)SC,36.4

isomer,energy
N/C(=C\O)C(O)CCl,0.0
N=C(CO)C(O)CCl,0.1
NC(O)(/C=C/Cl)CO,1.1
NC(O)(/C=C\Cl)CO,1.5
N/C(=C/O)C(O)CCl,1.5
N[C@]1(CO)O[C@H]1CCl,10.9

isomer,energy
O=CCN1CC1Cc1ccccc1,0.0
C/C(Cc1ccccc1)=N/C1CO1,0.4
C(/CCc1ccccc1)=N/C1CO1,5.4
C(=C/c1ccccc1)/CNC1CO1,9.1
c1ccc(C[C@H]2CN2[C@@H]2CO2)cc1,16.6
c1ccc(CC2[CH-][NH+]2C2CO2)cc1,71.1